Calculated reaction energies (gas phase, electronic energies; products in contact; machine-learned potential)

C=C(C[C@H]([O-])c1ccc(C#N)cc1)[C@H]1CO1
→ C=C1C[C@@H](c2ccc(C#N)cc2)OC[C@H]1[O-]: energy change -12.8 ± 1.1 kcal/mol
→ C=C1C[C@@H](c2ccc(C#N)cc2)O[C@H]1C[O-]: energy change -13.8 ± 1.1 kcal/mol
→ C=C([O-])C(=C)CC(O)c1ccc(C#N)cc1: energy change -38.7 ± 1.1 kcal/mol
→ C=C1[CH-]OCOC(c2ccc(C#N)cc2)C1: energy change 8.9 ± 1.1 kcal/mol

---

C=CCC([O-])Cc1ccccc1
→ C=CCC(O)Cc1[c-]cccc1: energy change 16.4 ± 0.5 kcal/mol
→ [CH-]=CCC(O)Cc1ccccc1: energy change 21.4 ± 0.5 kcal/mol
→ C=[C-]CC(O)Cc1ccccc1: energy change 22.8 ± 0.5 kcal/mol
→ c1ccc(CC2C[CH-]CO2)cc1: energy change 25.8 ± 0.5 kcal/mol
→ C=C[CH-]C(O)Cc1ccccc1: energy change 10.3 ± 0.5 kcal/mol
→ C=CC[C-](O)Cc1ccccc1: energy change 33.8 ± 0.5 kcal/mol
→ [CH-]=C/C=C\C1=COC(CC=C)C1: energy change 71.3 ± 0.5 kcal/mol

---

C=C(CC[O-])C(F)F
→ C=C(CCO)[C-](F)F: energy change 10.8 ± 0.6 kcal/mol
→ [CH-]=C(CCO)C(F)F: energy change 16.1 ± 0.6 kcal/mol
→ FC(F)[C-]1CCOC1: energy change 13.2 ± 0.6 kcal/mol
→ C=C([CH-]CO)C(F)F: energy change 5.5 ± 0.6 kcal/mol
→ C=C(C[CH-]O)C(F)F: energy change 35.5 ± 0.6 kcal/mol

---

C=C(C#N)CC[O-]
→ N#C[C-]1CCOC1: energy change -2.9 ± 0.5 kcal/mol
→ [CH-]=C(C#N)CCO: energy change 5.8 ± 0.5 kcal/mol
→ C=C(C#N)[CH-]CO: energy change -1.9 ± 0.5 kcal/mol
→ C=C.C=C([O-])C#N: energy change -8.5 ± 0.5 kcal/mol
→ C1CO1.C=[C-]C#N: energy change 41.9 ± 0.5 kcal/mol
→ C=C(C#N)C[CH-]O: energy change 33.5 ± 0.5 kcal/mol

---

C=CCC([O-])C1CC1
→ [CH-]=CCC(O)C1CC1: energy change 21.0 ± 0.4 kcal/mol
→ C=[C-]CC(O)C1CC1: energy change 21.7 ± 0.3 kcal/mol
→ C=CC[C@H](O)[C@@H]1[CH-]C1: energy change 23.7 ± 0.3 kcal/mol
→ [CH-]1COC(C2CC2)C1: energy change 25.5 ± 0.3 kcal/mol
→ C=C[CH-]C(O)C1CC1: energy change 9.0 ± 0.4 kcal/mol
→ C=CC1CC1.C=C[O-]: energy change -1.0 ± 0.3 kcal/mol
→ C=CCC1[CH-]CCO1: energy change 17.6 ± 0.3 kcal/mol
→ C=CC[C@H]1O[C@@H]1C[CH2-]: energy change 44.6 ± 2.0 kcal/mol

---

C=C(CC([O-])C(C)C)c1ccc(C#N)cc1
→ C=C(CC(O)[C-](C)C)c1ccc(C#N)cc1: energy change 35.2 ± 1.1 kcal/mol